Computed reactions, easiest found (electronic energies, gas phase; reactants and products apart; closed-shell steps only; machine-learned potential, ±0.03 eV)

{
  "reactant": "COC(=O)OCC#N.c1ccoc1",
  "reactions_ev": [
    {
      "product": "COC(=O)OCC1=N[C@H]2C=C[C@@H]1O2",
      "barrier": 1.33,
      "reaction_energy": 0.5,
      "type": "[4+2] cycloaddition"
    },
    {
      "product": "COC(=O)OC=C=NC1CC=CO1",
      "barrier": 2.37,
      "reaction_energy": 1.01,
      "type": "addition"
    },
    {
      "product": "COC(=O)O[C@H]1OC=C[C@H]1CC#N",
      "barrier": 2.65,
      "reaction_energy": -0.76
    }
  ]
}


{
  "reactant": "C#CCOC(=O)OC.NN",
  "reactions_ev": [
    {
      "product": "C#CCOC(O)(NN)OC",
      "barrier": 1.76,
      "reaction_energy": 0.11,
      "type": "addition"
    }
  ]
}


{
  "reactant": "CCOC(=O)OC.NN",
  "reactions_ev": [
    {
      "product": "CCO.COC(=O)NN",
      "barrier": 1.69,
      "reaction_energy": -0.17
    },
    {
      "product": "CCOC(O)(NN)OC",
      "barrier": 1.78,
      "reaction_energy": 0.04,
      "type": "addition"
    },
    {
      "product": "CCOC(=O)NN.CO",
      "barrier": 1.79,
      "reaction_energy": -0.17
    }
  ]
}


{
  "reactant": "C=C(C)COC(=O)OC.NN",
  "reactions_ev": [
    {
      "product": "COC(=O)OCC(C)(C)NN",
      "barrier": 2.23,
      "reaction_energy": -0.93,
      "type": "addition"
    }
  ]
}


{
  "reactant": "COC(=O)OCS(C)=O.NN",
  "reactions_ev": [
    {
      "product": "CO.CS(=O)COC(=O)NN",
      "barrier": 1.71,
      "reaction_energy": -0.19
    },
    {
      "product": "COC(O)(NN)OCS(C)=O",
      "barrier": 1.72,
      "reaction_energy": -0.04,
      "type": "addition"
    },
    {
      "product": "COC([O-])(O)OC[S+](C)NN",
      "barrier": 2.57,
      "reaction_energy": 0.69
    }
  ]
}


{
  "reactant": "COC(=O)OCCC(C)=O.NN",
  "reactions_ev": [
    {
      "product": "COC(=O)OCCC(C)(O)NN",
      "barrier": 1.48,
      "reaction_energy": -0.47,
      "type": "addition"
    },
    {
      "product": "CC(=O)NN.CCOC(=O)OC",
      "barrier": 2.79,
      "reaction_energy": -0.71
    }
  ]
}


{
  "reactant": "COC(=O)OC.NN",
  "reactions_ev": [
    {
      "product": "COC(O)(NN)OC",
      "barrier": 1.71,
      "reaction_energy": 0.03,
      "type": "addition"
    },
    {
      "product": "CNN.COC(=O)O",
      "barrier": 2.57,
      "reaction_energy": -0.25
    },
    {
      "product": "COC(N)(OC)ON",
      "barrier": 4.02,
      "reaction_energy": 0.86
    }
  ]
}


{
  "reactant": "COC(=O)OCOC(F)(F)F.NN",
  "reactions_ev": [
    {
      "product": "CO.NNC(=O)OCOC(F)(F)F",
      "barrier": 1.94,
      "reaction_energy": -0.14
    },
    {
      "product": "COC(=O)O.NNCOC(F)(F)F",
      "barrier": 2.7,
      "reaction_energy": -0.43
    },
    {
      "product": "CNN.O=C(O)OCOC(F)(F)F",
      "barrier": 2.71,
      "reaction_energy": -0.22
    }
  ]
}


{
  "reactant": "COCCOC(=O)OC.NN",
  "reactions_ev": [
    {
      "product": "COCCOC(O)(NN)OC",
      "barrier": 1.71,
      "reaction_energy": 0.02,
      "type": "addition"
    }
  ]
}


{
  "reactant": "COC(=O)OCc1ccc(Cl)cc1.NN",
  "reactions_ev": [
    {
      "product": "COC(O)(NN)OCc1ccc(Cl)cc1",
      "barrier": 1.8,
      "reaction_energy": 0.17,
      "type": "addition"
    },
    {
      "product": "COC(=O)OCC1=C[C@H](NN)[C@@H](Cl)C=C1",
      "barrier": 2.82,
      "reaction_energy": 0.57,
      "type": "addition"
    },
    {
      "product": "COC(=O)OCC1(NN)C=CC(Cl)=CC1",
      "barrier": 2.93,
      "reaction_energy": 0.49,
      "type": "addition"
    }
  ]
}


{
  "reactant": "COC(=O)OCC(F)F.NN",
  "reactions_ev": [
    {
      "product": "COC(=O)NN.OCC(F)F",
      "barrier": 1.67,
      "reaction_energy": -0.31
    },
    {
      "product": "COC(O)(NN)OCC(F)F",
      "barrier": 1.81,
      "reaction_energy": -0.07,
      "type": "addition"
    },
    {
      "product": "CO.NNC(=O)OCC(F)F",
      "barrier": 1.93,
      "reaction_energy": -0.2
    }
  ]
}


{
  "reactant": "CCCOC(=O)OC.[N-]=[N+]=N",
  "reactions_ev": [
    {
      "product": "CCCOC(O)(N=[N+]=[N-])OC",
      "barrier": 1.33,
      "reaction_energy": 0.33,
      "type": "addition"
    },
    {
      "product": "CCCOC1(OC)NN=NO1",
      "barrier": 1.83,
      "reaction_energy": 1.18,
      "type": "[3+2] cycloaddition"
    },
    {
      "product": "CCCOC1(OC)N=NNO1",
      "barrier": 2.63,
      "reaction_energy": 1.75,
      "type": "[3+2] cycloaddition"
    }
  ]
}